Isomers, calculated energies in kcal/mol (electronic energies, gas phase; best shapes found; ±0.6 kcal/mol)

isomer,energy
C=COB(C)C(N)=O,0.0
CB1OCCOC1=N,1.1
C=COC(=N)B(C)O,5.5
C[BH-](C#[NH+])OCC=O,43.2

---

isomer,energy
CC1=C(Cl)CCS1,0.0
ClC1=CCSCC1,2.9
C=C=C(Cl)CCS,35.7
SCCC#CCCl,36.1

---

isomer,energy
CC1(Cl)Cc2cccnc2O1,0.0
CC(=O)Cc1cccnc1Cl,4.8
C/C(O)=C\c1cccnc1Cl,13.5
CC(=O)/C=C1\CC=CN=C1Cl,32.2
C=C1CC2=C(Cl)NC=CC2O1,39.5
CC(=O)[C@H]1[C@H]2C=CN=C(Cl)[C@H]21,39.8

---

isomer,energy
Oc1cocn1,0.0
O=C=CNC=O,9.9
C=NC(=O)C=O,17.4
[O-]c1coc[nH+]1,18.1